Computed activation energies (gas phase, electronic energies; relative to separate molecules)

Reactant: CC(=O)OC1(C)C=CC(C)=[O+]1
Product: CC1=C[C@@H]2OC(C)=[O+][C@]2(C)O1
Barrier: 36.7 ± 0.5 kcal/mol

Reactant: CC(=O)OC1(C)C=CC(C)=[O+]1
Product: CC(=O)/[O+]=C1\C=CC(C)OC1
Barrier: 95.5 ± 0.5 kcal/mol

---

Reactant: CC(C)(CF)C(O)(F)SS
Product: CC(C)(CF)C(=O)SS.F
Barrier: 40.2 ± 0.7 kcal/mol

Reactant: CC(C)(CF)C(O)(F)SS
Product: CC(C)(CF)C(=O)F.SS
Barrier: 48.8 ± 0.7 kcal/mol

Reactant: CC(C)(CF)C(O)(F)SS
Product: CC(C)(CF)SC(=O)F.S
Barrier: 75.8 ± 0.8 kcal/mol

Reactant: CC(C)(CF)C(O)(F)SS
Product: CC(C)CF.OC(F)=S=S
Barrier: 78.0 ± 0.7 kcal/mol

Reactant: CC(C)(CF)C(O)(F)SS
Product: CC(C)(CF)C(F)=S.OS
Barrier: 82.8 ± 2.1 kcal/mol

Reactant: CC(C)(CF)C(O)(F)SS
Product: CC(C)CF.O=C(F)SS
Barrier: 91.5 ± 0.7 kcal/mol

---

Reactant: C/C=C/C(N)P.C=C1CC1(O)F
Product: C=C[C@@H]([C@H](N)P)[C@@]1(C)C[C@]1(O)F
Barrier: 34.0 ± 0.8 kcal/mol